Loss of isocyanic acid, calculated (gas phase, no zero-point energy; products apart; closed-shell steps only; ±0.03 eV)

barrier, reaction energy in eV
C/C=C(/N)OC#N | CC=C=N.N=C=O | 0.99 | -0.12
N=C(CC(N)N)N=C=O | N#CCC(N)N.N=C=O | 2.18 | 0.19
C=C/C=C(\OC#N)C(C)C | C=CC=C=C(C)C.N=C=O | 2.23 | 0.13
NC(=O)N1CCCO1 | C1CNOC1.N=C=O | 3.53 | 1.05